Lowest calculated barriers found (gas phase, electronic energies; ±0.7 kcal/mol)

Start: C/C=C/[C@H]1[C@H](C=O)[Si@]1(C)O

| product | barrier (kcal/mol) | reaction energy (kcal/mol) | kind |
|---|---|---|---|
| C/C=C/[C@H]1C=CO[Si@]1(C)O | 13.3 | -43.7 | [1,3] shift of a group |
| C=[Si](O)C(C=O)/C=C/CC | 59.4 | 23.9 |  |
| C=C/C=C/[Si](C)(O)CC=O | 63.6 | -15.2 |  |
| C/C=C/[C@H]1/C(=C/O)[Si@]1(C)O | 68.0 | 18.3 | [1,3] hydrogen shift |
| C[C@H]1C=C2[C@H](CO1)[Si@]2(C)O | 79.0 | 16.9 |  |